Isomers by computed energy, kcal/mol (gas phase, electronic energies; best shapes found; ±0.2 kcal/mol)

C=CC(O)CC < CC/C=C/CO < CC[C@H]1O[C@@H]1C
0.0, 1.4, 7.2